Calculated relative energies of isomers, kcal/mol (electronic energies, gas phase; best shapes found; ±0.5 kcal/mol)

isomer,energy
CO/C(C)=C(\C)C=O,0
C=C(OC)/C(C)=C\O,4
CO/C=C/C(C)=C\O,9
CO[C@@H]1C[C@@]1(C)C=O,12

isomer,energy
CC1=CC(=O)CCC1C,0
C=C1CC(=O)CCC1C,6
C=C1C=C(O)CCC1C,11
CC1=CC(O)=CCC1C,13
C[C@@]12C=C(O)CC[C@@H]1C2,22
C=C(C=C=O)C(C)CC,28